Lowest calculated barriers found (gas phase, electronic energies; relative to separate molecules; ±0.8 kcal/mol)

Start: CC=C=CNO.N=C=CN=O
  C/C=C(\C=N\O)ONC=C=N   barrier 18.7 kcal/mol   reaction energy -38.9 kcal/mol  (addition)
  CC/C(=C\NO)C(C#N)N=O   barrier 21.2 kcal/mol   reaction energy -55.5 kcal/mol  (addition)
  C=C/C(=C\NO)C(C=N)N=O   barrier 40.8 kcal/mol   reaction energy -38.2 kcal/mol  (addition)